Calculated barriers for different R in [R]C1CS1 with cyanomethanide (gas phase, electronic energies; relative to the pair in contact; lowest routes found; ±3 kJ/mol)

R = 4-methoxyphenyl: COc1ccc(C2CS2)cc1.[CH2-]C#N → COc1ccc(C(C[S-])CC#N)cc1

| R | barrier (kJ/mol) | reaction energy (kJ/mol) |
|---|---|---|
| acetyl | 9 | -178 |
| isopropenyl | 27 | -174 |
| 4-methoxyphenyl | 33 | -168 |
| allyl | 34 | -167 |
| ethyl | 36 | -172 |
| oxiranyl | 38 | -184 |
| chloromethyl | 39 | -183 |
| isopropyl | 43 | -166 |
| dimethylphosphino | 43 | -159 |
| acetoxy | 51 | -204 |
| propargyl | 51 | -179 |
| bromo | 54 | -209 |
| trifluoromethyl | 58 | -189 |